Partners for CP(C)CC=N: lowest calculated barriers found (electronic energies, gas phase; reactants and products apart; ±2 kJ/mol)

acetic acid: CC(=O)OC(N)CP(C)C, barrier 25 kJ/mol, ΔE -70 kJ/mol
hydrogen fluoride: CP(C)CC(N)F, barrier 117 kJ/mol, ΔE -68 kJ/mol
hydrogen sulfide: CP(C)CC(N)S, barrier 118 kJ/mol, ΔE -66 kJ/mol
phosphine: CP(C)CC(N)P, barrier 154 kJ/mol, ΔE -68 kJ/mol
silane: CP(C)C/C=N\[SiH3].[H][H], barrier 181 kJ/mol, ΔE -7 kJ/mol
N,N-dimethylvinylamine: CN(C)CCN/C=C/P(C)C, barrier 188 kJ/mol, ΔE -62 kJ/mol